Calculated reactions (gas phase, electronic energies; relative to separate molecules; from a machine-learned potential, ±3 kJ/mol)

Reactant: C=C=C([SiH3])NC(F)CO
Product: C=C=C([SiH3])/N=C/CO.F
Barrier: 148 kJ/mol

Reactant: C=C=C([SiH3])NC(F)CO
Product: C=C[C@]1([SiH3])N[C@H](F)CO1
Barrier: 196 kJ/mol

Reactant: C=C=C([SiH3])NC(F)CO
Product: CC#C[SiH3].N=C(F)CO
Barrier: 239 kJ/mol


Reactant: C/N=C(/F)N=N.NOC#CO
Product: C/N=C(/F)N(N)C(=C=O)ON
Barrier: 6 kJ/mol